Easiest reactions found, calculated (electronic energies, gas phase; reactants and products apart; closed-shell steps only; machine-learned potential)

From CC(=O)CC(=S)C1CO1
→ CC(=O)/C=C(\S)C1CO1: barrier 53.9 ± 0.6 kcal/mol, ΔE = -2.7 ± 0.6 kcal/mol  ([1,3] hydrogen shift)
→ C/C(O)=C\C(=S)C1CO1: barrier 55.9 ± 0.6 kcal/mol, ΔE = 5.4 ± 0.6 kcal/mol  ([1,3] hydrogen shift)
→ CC(=O)CC(=S)C(C)=O: barrier 64.1 ± 2.1 kcal/mol, ΔE = -27.9 ± 0.6 kcal/mol
→ CC(=O)C/C(S)=C/C=O: barrier 73.9 ± 2.1 kcal/mol, ΔE = -24.4 ± 0.6 kcal/mol
→ C[C@H]1C=C([C@H]2CO2)SO1: barrier 74.1 ± 2.1 kcal/mol, ΔE = 17.4 ± 0.6 kcal/mol

* * *

From C=C(C)C=C=C(C)N
→ CC1=C/C(=C(\C)N)C1: barrier 38.6 ± 0.6 kcal/mol, ΔE = -4.7 ± 0.6 kcal/mol  (ring closure (ring of 4))
→ C#CC(C)N.C=C=C: barrier 78.3 ± 0.6 kcal/mol, ΔE = 47.5 ± 0.6 kcal/mol
→ CC/C(C)=C\C#CN: barrier 82.7 ± 0.6 kcal/mol, ΔE = 5.0 ± 0.6 kcal/mol  ([1,5] shift of a group)

* * *

From CC(=O)NCC=S
→ C/C(O)=[NH+]/C=C\[S-]: barrier 29.5 ± 0.5 kcal/mol, ΔE = 22.1 ± 0.5 kcal/mol  ([1,4] hydrogen shift)
→ CC1=NCC(S)O1: barrier 44.3 ± 0.5 kcal/mol, ΔE = 2.2 ± 0.5 kcal/mol
→ C/C(O)=N\CC=S: barrier 48.0 ± 0.5 kcal/mol, ΔE = 14.5 ± 0.5 kcal/mol  ([1,3] hydrogen shift)
→ C=CSOC(C)=N: barrier 56.4 ± 0.5 kcal/mol, ΔE = 29.4 ± 0.5 kcal/mol  ([3,3] sigmatropic shift)
→ CC(=O)N/C=C/S: barrier 58.0 ± 0.5 kcal/mol, ΔE = 0.6 ± 0.5 kcal/mol  ([1,3] hydrogen shift)
→ C=C(O)NCC=S: barrier 70.2 ± 0.5 kcal/mol, ΔE = 26.9 ± 0.5 kcal/mol  ([1,3] hydrogen shift)
→ CC1=NCCSO1: barrier 77.2 ± 2.1 kcal/mol, ΔE = 16.3 ± 0.5 kcal/mol

* * *

From CCOCCC(C)C(C)C
→ C=C.CC(C)C(C)CCO: barrier 73.1 ± 0.4 kcal/mol, ΔE = 19.2 ± 0.4 kcal/mol  (loss of ethylene)
→ CC.CC(C)C(C)CC=O: barrier 90.5 ± 2.0 kcal/mol, ΔE = 3.0 ± 0.4 kcal/mol  (loss of ethane)

* * *

From CNC(F)Cl
→ C/N=C\F.Cl: barrier 25.3 ± 0.3 kcal/mol, ΔE = 11.7 ± 0.3 kcal/mol  (loss of hydrogen chloride)
→ C/N=C/F.Cl: barrier 31.0 ± 0.3 kcal/mol, ΔE = 12.6 ± 0.3 kcal/mol  (loss of hydrogen chloride)
→ C/N=C/Cl.F: barrier 51.1 ± 0.4 kcal/mol, ΔE = 12.2 ± 0.3 kcal/mol  (loss of hydrogen fluoride)
→ CF.N=CCl: barrier 95.4 ± 0.4 kcal/mol, ΔE = 19.1 ± 0.3 kcal/mol  (loss of fluoromethane)

* * *

From C=C=CN.CC1=NOC1=N
→ C=C1[N-]OC1=[NH2+].C=CC=N: barrier 28.5 ± 0.7 kcal/mol, ΔE = 17.2 ± 0.7 kcal/mol
→ CC1(CC#CN)NOC1=N: barrier 28.5 ± 0.7 kcal/mol, ΔE = -20.4 ± 0.7 kcal/mol  (addition)